Calculated relative energies of isomers, kcal/mol (gas phase, no zero-point energy; best shapes found; ±0.6 kcal/mol)

C#CCN=C=[S+]COC  0.0
C#CC/N=C1\COC[SH+]1  3.4
C=C=C[S+](C#N)COC  12.0
C#CC/N=C/SC[O+]=C  24.5

---

CCN(N=C=N)C(C)=O  0.0
CC/N=C(/C)ONC#N  31.8
C=C(NCC)ONC#N  41.8
CC/N=C(/C)ON1C=N1  77.5

---

CC/C(=C/NC)C(=N)F  0.0
CCC(/C=N/C)=C(/N)F  5.4
CCC(/C=N/C)C(=N)F  6.2
C=N/C=C(\CC)C(N)F  13.3

---

CC(C)C(Br)CNC=O  0.0
C[C@H]1C[C@H](O)NC[C@@H]1Br  5.1
C[C@@H](CC=O)[C@@H](Br)CN  15.5
CC(C)C(Br)C/N=C\O  15.5
C[C@H]1[CH-][C@H](O)[NH2+]C[C@@H]1Br  71.9

---

CC(=N)CO/C=C(/C)N  0.0
C=C(N)COCC(C)=N  2.3
CC(=N)[C@H]1OC[C@]1(C)N  2.3
C=C(N)[C@H]1OC[C@]1(C)N  5.9
C[C@](N)(CO)[C@H]1CC1=N  17.6
C=C(N)[C@H]1O[CH-][C@]1(C)[NH3+]  81.2

---

O=CC1=C(C(=O)O)CCBC1  0.0
O=C1O[C@H]2O[C@@]13CCBC[C@H]23  25.7
O=C(O)C12CCBCC1=CO2  28.3
C#CC[BH-]1CCC(=O)C(=O)[OH+]1  34.6

---

CO/C(C(=N)N)=C(\C)B(C)O  0.0
CO/C(C(=N)N)=C(/C)B(C)O  1.8
C=C(B(C)O)C(OC)C(=N)N  6.0
C=C(B(C)O)C(OC)=C(N)N  9.6

---

C=C/C=N/SC1(C(O)=S)C=N1  0.0
C=C[C@H]1NS[C@]2(C=N2)C(=S)O1  1.5
O=C1SC/C=C/NSC12C=N2  4.8
C=C=CNSC1(C(=O)S)C=N1  18.8
C=C=CNSC1(C(O)=S)C=N1  21.5

---

C/C=C(\C)C=S  0.0
C/C=C(/C)C=S  1.6
CCC(C)=C=S  6.9
CC1=C(S)C1C  33.6

---

CC1(F)CC(O)=C1F  0.0
CC(C)(F)C(F)=C=O  0.3
C[C@]1(F)C[C@@]1(F)C=O  0.3
C[C@]1(F)C[C@]1(F)C=O  0.5